Calculated barriers (gas phase, electronic energies; relative to separate molecules; ±2 kJ/mol)

reaction, barrier (kJ/mol)
C#[N+][O-].CS/C=C\C#N>>CS[C@H]1ON=C[C@H]1C#N  51
C#[N+][O-].CS/C=C\C#N>>CS[C@H]1C=NO[C@H]1C#N  68
C#[N+][O-].CS/C=C\C#N>>C[S+](/C=C\C#N)/C=N\[O-]  98
C#[N+][O-].CS/C=C\C#N>>C#N.CS(=O)/C=C\C#N  197
CC(=O)/C=C\C#N.F>>C/C(O)=C/C(F)C#N  117
CC(=O)/C=C\C#N.F>>CC(O)(F)/C=C\C#N  149
CC(=O)/C=C\C#N.F>>CC(=O)/C=C\C(=N)F  212
CC(=O)/C=C\C#N.F>>CC(=O)CC(F)C#N  233
CC(=O)/C=C\C#N.F>>C=CC#N.CC(=O)F  258
CC(=O)/C=C\C#N.F>>C.N#C/C=C\C(=O)F  286